Calculated reaction energies (gas phase, electronic energies; products apart; from a machine-learned potential, ±0.6 kcal/mol)

**CNC(C)(F)C(C)=C=O**

| product | reaction energy (kcal/mol) |
|---|---|
| C/N=C(/C)C(C)=C=O.F | +13 |
| C=[NH+]C(C)(F)/C(C)=C/[O-] | +38 |
| C/N=C(/C)F.CC#CO | +47 |
| C/N=C(\C)F.CC#CO | +48 |
| C=C(F)NC.CC#CO | +56 |
| CC1=C(O)CNC1(C)F | -15 |
| CN[C@@]1(F)CC(=O)[C@H]1C | -2 |